Computed barriers for different R in [R]c1ccccn1 with silane (addition) (gas phase, electronic energies; relative to separate molecules; closed-shell steps only; lowest routes found; from a machine-learned potential, ±3 kJ/mol)

R = isopropyl: CC(C)c1ccccn1.[SiH4] → CC(C)C1=CC([SiH3])C=CN1

barrier, kJ/mol
CP(C)c1ccccn1.[SiH4] → CP(C)C1=CC([SiH3])C=CN1: 240
OB(O)c1ccccn1.[SiH4] → OB(O)C1=CC([SiH3])C=CN1: 247
CC#Cc1ccccn1.[SiH4] → CC#CC1=CC([SiH3])C=CN1: 249
FC(F)(F)c1ccccn1.[SiH4] → FC(F)(F)C1=CC([SiH3])C=CN1: 250
CN(C)c1ccccn1.[SiH4] → CN(C)C1=CC([SiH3])C=CN1: 250
CC(C)c1ccccn1.[SiH4] → CC(C)C1=CC([SiH3])C=CN1: 251
[SiH4].c1ccncc1 → [SiH3]C1C=CNC=C1: 252
COCc1ccccn1.[SiH4] → COCC1=CC([SiH3])C=CN1: 253
OCc1ccccn1.[SiH4] → OCC1=CC([SiH3])C=CN1: 255
CC(=O)Cc1ccccn1.[SiH4] → CC(=O)CC1=CC([SiH3])C=CN1: 255
COc1ccccn1.[SiH4] → COC1=CC([SiH3])C=CN1: 268